Easiest reactions found, calculated (gas phase, no zero-point energy; products apart; machine-learned potential)

product, barrier, reaction energy (kcal/mol)

O=C(/C=C\C(O)B(O)O)c1ccc(F)cc1
OB(O)/C(O)=C\C=C(/O)c1ccc(F)cc1	32.2 ± 1.1	2.2 ± 1.1
C=CC(=O)c1ccc(F)cc1.O=CB(O)O	106.4 ± 1.1	23.7 ± 1.1

C#C/C(=C\C(C)[SiH3])OC
COC1=C2C[SiH2][C@H](C)[C@H]21	44.0 ± 0.6	3.2 ± 0.6
C=C=C(/C=C(/C)[SiH3])OC	45.3 ± 0.6	-3.4 ± 0.6
C=C=C=CC(C)[SiH3].C=O	55.8 ± 0.7	19.4 ± 0.7
COC1=C=C[SiH2]C(C)C1	58.3 ± 0.7	-11.8 ± 0.6
C=C=C(/C=C\C[SiH3])OC	64.9 ± 2.1	-1.8 ± 0.6
C#C[C@@]1(OC)C[C@H]([SiH3])C1	77.0 ± 2.1	6.5 ± 0.6
C#C[C-](CC(C)[SiH3])[O+]=C	81.5 ± 2.1	42.6 ± 0.6